Lowest calculated barriers found (gas phase, electronic energies; products apart)

reaction, barrier, reaction energy (kcal/mol)
CCSC(C)S -> CC=S.CCS | 40.4 ± 0.4 | 21.9 ± 0.4
CCSC(C)S -> C=CSCC.S | 60.8 ± 0.4 | 21.2 ± 0.4
CCSC(C)S -> C=CS.CCS | 70.7 ± 2.1 | 24.6 ± 0.4
CCSC(C)S -> C=C.CC(S)S | 76.4 ± 0.4 | 27.0 ± 0.4
CCSC(C)S -> CCSC(C)=S.[H][H] | 79.8 ± 0.4 | 22.7 ± 0.4
CCSC(C)S -> CCC(C)SS | 81.6 ± 0.5 | -6.0 ± 0.4
NC1(O)COC(Cl)=NS1 -> NC(=O)CO/C(Cl)=N\S | 34.5 ± 0.7 | -5.1 ± 0.6
NC1(O)COC(Cl)=NS1 -> N.O=C1COC(Cl)=NS1 | 37.2 ± 0.6 | 6.3 ± 0.6
NC1(O)COC(Cl)=NS1 -> N=C(O)CO/C(Cl)=N\S | 44.9 ± 0.6 | 7.4 ± 0.6
NC1(O)COC(Cl)=NS1 -> NC(=O)COC(Cl)N=S | 52.7 ± 0.6 | 19.7 ± 2.1
NC1(O)COC(Cl)=NS1 -> N=C1COC(Cl)=NS1.O | 52.8 ± 0.6 | 11.1 ± 0.6
NC1(O)COC(Cl)=NS1 -> O[C@]12CO[C@](Cl)(NS1)N2 | 66.6 ± 0.6 | 9.1 ± 0.6
C=C(O)O[C@H](C)[C@H](C)O -> C=CC(C)O.CC(=O)O | 40.2 ± 0.4 | -9.0 ± 0.4
C=C(O)O[C@H](C)[C@H](C)O -> C=C=O.C[C@@H](O)[C@H](C)O | 44.0 ± 0.4 | 11.7 ± 0.4
C=C(O)O[C@H](C)[C@H](C)O -> CC(=O)O[C@H](C)[C@H](C)O | 45.4 ± 0.4 | -28.1 ± 0.4
C=C(O)O[C@H](C)[C@H](C)O -> C=C(O)OCC.CC=O | 95.8 ± 0.4 | 14.3 ± 0.4
CC(=S)C(=N)S -> CC(=S)C(N)=S | 30.0 ± 0.4 | -11.6 ± 0.4
CC(=S)C(=N)S -> CC1(S)SC1=N | 35.9 ± 0.4 | 10.0 ± 0.4
CC(=S)C(=N)S -> CC1(S)NC1=S | 40.3 ± 0.4 | 23.7 ± 0.4
CC(=S)C(=N)S -> C=C([S-])C(=[NH2+])S | 43.0 ± 0.4 | 15.8 ± 0.4